Partners for C/N=C/C(N)=O: lowest calculated barriers found (gas phase, no zero-point energy; relative to separate molecules; ±0.03 eV)

methylenetrimethylphosphorane: C/N=C/C1(N)CP(C)(C)(C)O1, barrier 0.27 eV, ΔE -0.60 eV
formonitrile oxide: C/N=C/C(=N)O/C=N\O, barrier 0.56 eV, ΔE -0.47 eV
nitrone: C/N=C/C(=O)NCN(C)O, barrier 0.87 eV, ΔE -0.83 eV
methyl vinyl ether: C=NC(CCOC)C(N)=O, barrier 1.34 eV, ΔE -0.84 eV
imidazole: CN[C@@H](C(N)=O)[C@H]1C=NC=N1, barrier 1.38 eV, ΔE -0.11 eV
N,N-dimethylvinylamine: C=N[C@@H](C(N)=O)[C@@H](C)N(C)C, barrier 1.40 eV, ΔE -0.70 eV
hydroxylamine: C/N=C/C(N)(O)NO, barrier 1.50 eV, ΔE 0.04 eV
hydrazine: C/N=C/C(N)(O)NN, barrier 1.55 eV, ΔE -0.07 eV
methylamine: CNC(NC)C(N)=O, barrier 1.64 eV, ΔE -0.60 eV
isoprene: C/N=C/C1(N)CC=C(C)CO1, barrier 1.74 eV, ΔE -0.25 eV